Calculated start, saddle point and product (gas phase, no zero-point energy; ±0.5 kcal/mol)

C[C@H]1N[C@@H]1[C@]1(N)[BH2-][NH2+]O1 → C[C@H]1N[C@@H]1C(=N)[BH2-][NH2+]O

Start (Å)
B 2.266 -0.392 0.411
C 0.899 0.490 0.452
N 0.941 1.861 0.742
O 0.444 -0.365 1.644
N 1.362 -1.410 1.317
C -0.086 0.216 -0.650
N -0.549 -1.183 -0.757
C -1.506 -0.113 -0.409
C -2.562 0.271 -1.405
H 2.622 -0.887 -0.623
H 3.136 0.053 1.114
H 1.614 2.085 1.458
H 0.040 2.269 0.949
H 1.723 -1.807 2.176
H 0.832 -2.090 0.770
H 0.151 0.723 -1.578
H -0.661 -1.422 -1.737
H -1.824 -0.177 0.623
H -2.987 1.245 -1.164
H -2.140 0.329 -2.409
H -3.373 -0.457 -1.415

Saddle point (Å), 35 kcal/mol above the start
B 2.192 -0.625 0.217
C 1.135 0.179 -0.611
N 1.232 1.488 -0.465
O 0.881 1.105 1.888
N 1.335 -0.180 1.657
C -0.235 -0.331 -0.912
N -0.848 -1.206 0.101
C -1.454 0.108 -0.203
C -2.769 0.162 -0.922
H 2.164 -1.824 0.214
H 3.266 -0.092 0.289
H 2.180 1.758 -0.219
H 0.628 1.751 0.391
H 0.554 -0.838 1.699
H 2.021 -0.403 2.373
H -0.361 -0.618 -1.952
H -1.372 -1.946 -0.351
H -1.326 0.804 0.617
H -2.937 1.154 -1.342
H -2.791 -0.561 -1.740
H -3.591 -0.061 -0.244

Product (Å), -2 kcal/mol from the start
B 2.044 -0.236 0.462
C 1.119 0.314 -0.734
N 1.502 1.180 -1.603
O 0.716 0.611 2.422
N 1.157 -0.557 1.745
C -0.246 -0.244 -1.014
N -0.858 -1.146 -0.001
C -1.436 0.187 -0.249
C -2.772 0.294 -0.919
H 2.543 -1.298 0.170
H 2.863 0.582 0.829
H 2.426 1.523 -1.346
H 1.339 1.278 2.103
H 0.299 -1.034 1.411
H 1.652 -1.122 2.426
H -0.428 -0.492 -2.053
H -1.414 -1.859 -0.457
H -1.265 0.870 0.575
H -2.901 1.284 -1.353
H -2.857 -0.439 -1.722
H -3.582 0.126 -0.209

Bond lengths, start to saddle to product (Å; atoms in order): C2-O4 1.54, 2.68, 3.20; N3-H13 1.01, 1.08, 3.71; O4-H13 2.75, 1.65, 0.97


CCC(C)(C)[OH2+] → C.CCC(C)=[OH+] (loss of methane)

Start (Å)
C -1.620 -0.450 0.876
C -0.274 -0.268 0.227
C 0.872 -0.867 0.992
O -0.315 -1.186 -1.105
C -0.051 1.117 -0.334
C 1.296 1.365 -0.996
H -2.425 -0.058 0.256
H -1.816 -1.492 1.125
H -1.617 0.115 1.808
H 1.038 -0.245 1.871
H 0.639 -1.872 1.341
H 1.786 -0.878 0.407
H -1.046 -0.930 -1.689
H -0.409 -2.126 -0.891
H -0.874 1.353 -1.013
H -0.182 1.790 0.517
H 1.304 2.359 -1.438
H 2.111 1.320 -0.278
H 1.497 0.649 -1.792

Saddle point (Å), 54 kcal/mol above the start
C -1.752 -0.481 0.660
C -0.170 -0.325 -0.016
C 0.765 -1.039 0.917
O -0.262 -0.965 -1.312
C 0.068 1.150 -0.242
C 1.424 1.418 -0.885
H -2.633 -0.724 -0.010
H -1.735 -1.259 1.410
H -1.995 0.517 0.997
H 0.770 -0.563 1.895
H 0.491 -2.087 1.035
H 1.768 -0.980 0.499
H -1.494 -0.816 -0.467
H 0.132 -1.846 -1.281
H -0.728 1.529 -0.886
H -0.011 1.660 0.718
H 1.505 2.479 -1.109
H 2.245 1.159 -0.220
H 1.533 0.869 -1.816

Product (Å), +3 kcal/mol from the start
C -2.649 -0.526 0.974
C 0.420 -0.378 -0.392
C 0.957 -1.018 0.817
O -0.056 -1.068 -1.349
C 0.430 1.075 -0.590
C 1.835 1.482 -1.099
H -3.600 -0.385 1.477
H -2.186 -1.433 1.359
H -2.023 0.340 1.178
H 0.201 -0.884 1.598
H 1.154 -2.079 0.686
H 1.852 -0.496 1.148
H -2.825 -0.619 -0.094
H -0.001 -2.026 -1.199
H -0.331 1.347 -1.317
H 0.235 1.563 0.363
H 1.834 2.559 -1.238
H 2.610 1.232 -0.379
H 2.059 1.009 -2.052

Changing bonds at start, saddle and product (Å; atoms numbered as listed): C1-C2 1.50, 1.73, 3.36; O4-H13 0.97, 1.50, 3.07; C1-H13 2.67, 1.20, 1.09